Calculated reactions, lowest barriers found (gas phase, electronic energies; relative to separate molecules; machine-learned potential, ±0.8 kcal/mol)

product, reaction energy, barrier (kcal/mol)

# C=C=COc1ccccc1.C=COC
C=C=COC1=C[C@@H]2C=C[C@H]1C[C@@H]2OC	3	40
# C=C=Cc1cccs1.C=COC
C=C1C=C2SC=C[C@@H]2[C@H](OC)C1	-38	21
C=C1C=C2SC=C[C@@H]2[C@@H](OC)C1	-40	22
C=C=C[C@@]12C=C[C@@H](S1)[C@@H](OC)C2	-2	38
# C=C=CC(F)(F)F.C=COC
C#C[C@@H]([C@H](C)OC)C(F)(F)F	-21	36
COC(C)CC#CC(F)(F)F	-19	40
C=C(C)C(CC=O)C(F)(F)F	-56	78
# C=C=C[N+](=O)[O-].CN
C=C(/C=[N+](/[O-])O)CN	-30	46